Isomers, calculated energies in kcal/mol (gas phase, electronic energies; best shapes found)

| isomer | energy |
|---|---|
| C/C=C(\C)PC=N | 0.0 |
| CCC(=P)CC=N | 1.7 ± 0.5 |
| C/C=C1\CC(N)P1 | 2.5 ± 0.5 |
| C/C=C(/P)CC=N | 2.5 ± 0.5 |

---

| isomer | energy |
|---|---|
| C=C(C#COC)CC(=N)F | 0.0 |
| C=C(C#COC)/C=C(\N)F | 4.3 ± 0.7 |
| COC#CC1=CC(N)(F)C1 | 12.0 ± 0.7 |
| COC1=C=C(/C=C(/N)F)C1 | 70.1 ± 2.1 |

---

| isomer | energy |
|---|---|
| CC1C[SiH2]CO1 | 0.0 |
| C/C=C/[SiH2]CO | 11.0 ± 0.4 |
| C/C=C\[SiH2]CO | 11.5 ± 0.4 |
| C=CC[SiH2]CO | 11.7 ± 0.4 |
| C=COC[SiH2]C | 13.2 ± 0.4 |
| CC1C[SiH-]C[OH+]1 | 60.9 ± 0.4 |

---

| isomer | energy |
|---|---|
| NCC1(C=O)CS1 | 0.0 |
| NC/C(C=O)=C/S | 2.0 ± 0.5 |
| C=C(CN)SC=O | 2.1 ± 0.5 |
| NCC(=C=O)CS | 7.5 ± 0.5 |
| NCC(C=O)C=S | 7.7 ± 0.5 |